Ring opening, calculated (gas phase, electronic energies; from a machine-learned potential, ±2 kJ/mol)

(reaction energy; kJ/mol)
- CC[C@H]1N[Si@@]1(CS)CCl → CC/C=[NH+]/[Si-](CS)CCl: 56
- CCC1=CCC1(C)O → C=C/C(CC)=C(\C)O: -36
- NC1=COC1=C=C[SiH3] → NC(=C=C=C[SiH3])C=O: -107
- NC1=CSN1 → N=C(N)C=S: -107
- COC1=C(N)C1Cl → CO[C]/C(N)=C/Cl: 36
- CC1(F)N=CC=C(S)O1 → C/C(F)=N/C=C\C(=O)S: 7
- CC[C@H]1N[Si@]1(CS)CCl → CC/C=[NH+]\[Si-](CS)CCl: 55
- CNCC1OC=C1C → CNC/C=C(/C)C=O: -96
- CCCC1(N)NO1 → CCC/C(N)=[NH+]\[O-]: -6
- CN(C)C1(CBr)CC1=O → C=C([O-])C(CBr)=[N+](C)C: 7